[2+2] cycloaddition: 7 computed examples (gas phase, electronic energies; relative to separate molecules; ±0.8 kcal/mol)

(barrier, reaction energy; kcal/mol)
C/N=C1/CC1Cl.O=C=C1NCN1 → CN1C2(NCN2)C(=O)[C@@]12C[C@H]2Cl: 1, -56
C=P.CC(=O)NB(O)O → CC1(NB(O)O)CPO1: 34, -10
C=P.CC(=O)NC(C)(C)C → CC(C)(C)NC1(C)CPO1: 30, -10
NCC#CBr.O=C1N=CCO1 → NCC1=C(Br)C2(N=CCO2)O1: 48, -8
C=P.NC(=O)COC(F)(F)F → NC1(COC(F)(F)F)CPO1: 37, -14
C1=C(N2OO2)C1.CC(=O)C1=CS1 → C/C([O-])=C1\C2[S+]1C1CC12N1OO1: 0, -46
C#CC#N.CPC=C=O → CPC1C(=O)C=C1C#N: 29, -34